Loss of water, calculated (gas phase, electronic energies; closed-shell steps only; from a machine-learned potential, ±3 kJ/mol)

(barrier; kJ/mol)
CSC(O)(P)C(C)C → CSC(P)=C(C)C.O: 283
CC(O)(S)P/C=C\N → CC(=S)P/C=C\N.O: 164
CCO/C(C)=C\C(O)CS → CCO/C(C)=C\C=C\S.O: 280
C=C=NOCC(O)CO → C=C=NOCC(=C)O.O: 315
CC/C(CO)=C(/C)NO → C=C(CC)C(=C)NO.O: 255
CC1CCCC(=O)N1O → CC1=NC(=O)CCC1.O: 318